Computed reactions and their energies (gas phase, electronic energies; reactants and products apart)

reaction, reaction energy (kcal/mol)
C/C=N/C(=O)Br.C[C@@H]1PC[C@H]1N >> CC/N=C(/Br)OP1C[C@@H](N)[C@@H]1C  -16.5 ± 0.8
OCSC1=NCC1F >> C=O.FC1CNC1=S  11.9 ± 0.6
OCSC1=NCC1F >> C=N/C(=C/F)SCO  6.8 ± 0.6
OCSC1=NCC1F >> OCSC1=NC1CF  13.7 ± 0.6
OCSC1=NCC1F >> F.OCSC1=NC=C1  42.6 ± 0.6
O[C@@H]1N[C@@H](CBr)CS1 >> O=CNC(CS)CBr  -6.5 ± 0.6
O[C@@H]1N[C@@H](CBr)CS1 >> NC(CBr)CSC=O  2.5 ± 0.6
O[C@@H]1N[C@@H](CBr)CS1 >> O/C=N\C(CS)CBr  7.2 ± 0.6
O[C@@H]1N[C@@H](CBr)CS1 >> BrCC1CSC=N1.O  4.9 ± 0.6
O[C@@H]1N[C@@H](CBr)CS1 >> Br.C=C1CSC(O)N1  16.2 ± 0.6
N=CCC=C=O.[C]1N=CC=CO1 >> N=CC/C=C(/[O-])C1=[N+]=CC=CO1  -30.8 ± 2.2